Lowest calculated barriers found (electronic energies, gas phase; products apart; closed-shell steps only; from a machine-learned potential)

OC(O)C(=C=CS)CS

| product | barrier (kcal/mol) | reaction energy (kcal/mol) |
|---|---|---|
| O=CO.SCC#CCS | 41.1 ± 0.6 | 3.7 ± 0.6 |
| OC(O)/C(=C/C=S)CS | 44.9 ± 0.7 | -17.7 ± 0.6 |
| O.O=CC(=C=CS)CS | 46.8 ± 0.6 | 6.8 ± 0.6 |
| OC(O)C(CS)C1=CS1 | 55.1 ± 0.6 | 14.8 ± 0.7 |
| OC(O)C1=C(CS)SC1 | 69.2 ± 0.8 | -15.3 ± 0.7 |
| O=CO.SC=C=CCS | 73.7 ± 0.6 | 1.9 ± 0.6 |

---

C=C(C)C#C/C(S)=C(\O)F

| product | barrier (kcal/mol) | reaction energy (kcal/mol) |
|---|---|---|
| C=C(C)C=C=C(S)C(=O)F | 34.0 ± 0.8 | -20.9 ± 0.7 |
| CC(C)=C=C1S/C1=C(/O)F | 49.9 ± 0.7 | 20.4 ± 0.7 |
| C=C(C)C#CC(S)=C=O.F | 54.7 ± 0.7 | 11.0 ± 0.7 |
| C=C(C)C#C[C@@H]1S[C@@]1(O)F | 55.8 ± 0.7 | 4.7 ± 0.7 |
| C=C(C)C=C=C([S-])C(=[OH+])F | 60.1 ± 2.1 | 27.6 ± 2.1 |
| CC1=C=C=C(S)C(O)(F)C1 | 82.2 ± 2.1 | 26.9 ± 0.7 |

---

C[C@@H]1CC[C@@H](O)[C@@H](Br)C1

| product | barrier (kcal/mol) | reaction energy (kcal/mol) |
|---|---|---|
| Br.C[C@H]1C=C[C@H](O)CC1 | 57.9 ± 0.6 | 24.3 ± 0.6 |
| C[C@@H]1CC=C[C@@H](Br)C1.O | 77.6 ± 0.6 | 14.2 ± 0.6 |
| CC(CCBr)CCC=O | 99.2 ± 0.6 | 16.5 ± 0.6 |